Loss of hydrogen bromide, calculated (gas phase, no zero-point energy; products apart; closed-shell steps only; machine-learned potential, ±0.6 kcal/mol)

(reaction energy; kcal/mol)
C=C(Br)CC(C)F → Br.C#CCC(C)F: 32.1
C=C(Br)CC(C)F → Br.C=C=CC(C)F: 32.6
CCCSCC(Cl)(Br)CC → Br.CCCS/C=C(/Cl)CC: 16.5
C[C@@](S)(Br)[C@@](S)(Cl)C=O → Br.CC(=S)C(S)(Cl)C=O: 13.1
CC/C(S)=C/C(C)Br → Br.C/C=C/C(=S)CC: 15.6
COC(C)(Br)CCCl → Br.CO/C(C)=C/CCl: 20.6
CCC(O)(Br)CCN → Br.CCC(=O)CCN: 8.4
C/C=C/N=C(/C)Br → Br.C=C=N/C=C/C: 34.7
CO/C=C(/C)C(C)CBr → Br.C=C(C)/C(C)=C\OC: 18.2
Cl[C@@H]1C=CN[C@H]1Br → Br.Clc1cc[nH]c1: 1.6
C=CC(O)(Br)C(=C)CF → Br.C=CC(=O)C(=C)CF: 7.3
S=C(Cl)N1CCC1Br → Br.S=C(Cl)N1C=CC1: 27.7